Calculated barriers for different R in [R]c1ccc[nH]1 with phosphaethene (addition) (electronic energies, gas phase; relative to separate molecules; lowest routes found; machine-learned potential, ±3 kJ/mol)

R = 2-furyl: C=P.c1c[nH]c(-c2ccco2)c1 → C=P[C@H]1C=C[C@H](c2ccco2)N1

barrier, kJ/mol
C=P.Cc1ccc[nH]1 → C=P[C@H]1C=C[C@H](C)N1: 163
C=P.c1cc[nH]c1 → C=PC1C=CCN1: 171
C=P.OCCc1ccc[nH]1 → C=P[C@H]1C=C[C@H](CCO)N1: 172
C=P.c1c[nH]c(-c2ccco2)c1 → C=P[C@H]1C=C[C@H](c2ccco2)N1: 175
C=Cc1ccc[nH]1.C=P → C=C[C@H]1C=C[C@H](P=C)N1: 175